Computed reactions, easiest found (gas phase, no zero-point energy; reactants and products apart; from a machine-learned potential)

Start: CN.NC[SiH3]

| product | barrier (kcal/mol) | reaction energy (kcal/mol) |
|---|---|---|
| CN[SiH2]CN.[H][H] | 38.9 ± 0.4 | -8.0 ± 0.3 |
| CN.CN[SiH3] | 45.4 ± 0.3 | -14.2 ± 0.3 |
| C.NC[SiH2]N | 80.3 ± 0.3 | -34.2 ± 0.3 |
| CNC[SiH3].N | 88.1 ± 2.0 | -4.5 ± 0.3 |

* * *

Start: BC.C#CCN

| product | barrier (kcal/mol) | reaction energy (kcal/mol) |
|---|---|---|
| CB/C=C/CN | -1.4 ± 0.4 | -51.4 ± 0.4 |

* * *

Start: BC.NCOc1ccccc1

| product | barrier (kcal/mol) | reaction energy (kcal/mol) |
|---|---|---|
| CBC1C=CCC=C1OCN | 35.5 ± 0.8 | -1.9 ± 0.8 |
| CBC1C=CCC(OCN)=C1 | 44.7 ± 0.8 | 3.6 ± 0.8 |